Calculated reaction path (gas phase, electronic energies; machine-learned potential, ±3 kJ/mol)

CCNC(C)(N)SN → CCNC(C)=N.[NH3+][S-]

21
reactant, positions in Å
C -2.56 0.28 1.01
C -1.30 -0.49 0.67
N -0.58 0.19 -0.40
C 0.77 -0.22 -0.63
C 0.88 -1.72 -0.88
N 1.24 0.61 -1.73
S 1.91 0.12 0.80
N 1.39 1.71 1.15
H -3.19 0.39 0.12
H -3.13 -0.24 1.78
H -2.32 1.27 1.37
H -0.68 -0.61 1.56
H -1.57 -1.49 0.32
H -0.55 1.19 -0.21
H 1.92 -1.97 -1.10
H 0.27 -1.98 -1.74
H 0.56 -2.30 -0.02
H 2.19 0.37 -1.97
H 0.64 0.46 -2.53
H 2.08 2.39 0.86
H 1.19 1.81 2.13

21
transition state, 222 kJ/mol above the reactant
C -2.75 0.14 0.50
C -1.46 -0.63 0.28
N -0.40 0.28 -0.15
C 1.02 -0.22 -0.36
C 1.17 -1.73 -0.30
N 1.17 0.43 -1.60
S 2.06 0.43 1.06
N 1.53 2.07 0.87
H -3.03 0.69 -0.40
H -3.56 -0.55 0.75
H -2.65 0.85 1.32
H -1.16 -1.14 1.19
H -1.59 -1.38 -0.50
H -0.33 1.12 0.44
H 2.21 -1.96 -0.54
H 0.54 -2.20 -1.06
H 0.94 -2.14 0.68
H 1.90 0.05 -2.19
H -0.20 0.59 -1.30
H 2.04 2.51 0.13
H 1.71 2.56 1.74

21
product, 62 kJ/mol relative to the reactant
C -2.55 0.01 0.81
C -1.45 -0.75 0.09
N -0.52 0.19 -0.52
C 0.68 -0.21 -1.09
C 1.14 -1.60 -0.81
N 1.33 0.68 -1.75
S 1.84 0.43 2.24
N 1.32 1.77 1.14
H -3.09 0.66 0.12
H -3.27 -0.68 1.25
H -2.12 0.62 1.60
H -0.90 -1.36 0.81
H -1.89 -1.43 -0.66
H 0.44 1.50 0.70
H 2.07 -1.79 -1.33
H 0.40 -2.33 -1.13
H 1.31 -1.72 0.26
H 2.19 0.29 -2.10
H -0.96 0.93 -1.05
H 1.99 1.91 0.38
H 1.21 2.64 1.65

Bond lengths, start to saddle to product (Å; atoms in order): N3-H14 1.02, 1.02, 2.03; C4-S7 1.86, 1.88, 3.59; N6-H19 1.01, 1.41, 2.40; N3-H19 2.47, 1.21, 1.01; N8-H14 2.42, 2.13, 1.02


CC/N=C(\CN)OC(C)S → CC/[NH+]=C(\CN)OC(C)[S-] ([1,5] hydrogen shift)

24
reactant, positions in Å
C -0.24 2.92 0.39
C -0.43 2.01 -0.81
N -0.69 0.65 -0.37
C 0.18 -0.25 -0.56
C 1.54 -0.15 -1.20
N 2.43 0.61 -0.32
O -0.03 -1.52 -0.12
C -1.23 -1.76 0.61
C -1.41 -3.26 0.65
S -1.14 -1.13 2.31
H 0.66 2.63 0.93
H -0.14 3.96 0.08
H -1.10 2.84 1.06
H 0.45 2.09 -1.46
H -1.30 2.34 -1.38
H 1.45 0.39 -2.14
H 1.88 -1.16 -1.42
H 2.52 0.13 0.57
H 3.36 0.64 -0.72
H -2.05 -1.25 0.11
H -2.35 -3.50 1.15
H -0.59 -3.73 1.19
H -1.44 -3.65 -0.36
H -1.23 0.16 1.96

24
transition state, 53 kJ/mol above the reactant
C 0.00 2.81 0.88
C -0.37 2.10 -0.41
N -0.63 0.69 -0.15
C 0.13 -0.26 -0.56
C 1.40 -0.10 -1.37
N 2.39 0.63 -0.59
O -0.13 -1.52 -0.26
C -1.39 -1.82 0.46
C -1.38 -3.31 0.65
S -1.55 -0.88 1.98
H 0.94 2.42 1.26
H 0.12 3.88 0.70
H -0.77 2.67 1.63
H 0.42 2.22 -1.15
H -1.29 2.52 -0.82
H 1.17 0.47 -2.27
H 1.70 -1.11 -1.67
H 2.66 0.09 0.23
H 3.22 0.77 -1.14
H -2.16 -1.51 -0.25
H -2.32 -3.61 1.09
H -0.57 -3.59 1.33
H -1.24 -3.82 -0.30
H -1.23 0.30 0.88

24
product, 47 kJ/mol relative to the reactant
C 0.02 2.82 0.87
C -0.35 2.11 -0.42
N -0.61 0.70 -0.16
C 0.14 -0.29 -0.55
C 1.39 -0.12 -1.36
N 2.38 0.62 -0.59
O -0.13 -1.52 -0.25
C -1.44 -1.82 0.54
C -1.38 -3.32 0.67
S -1.57 -0.93 2.06
H 0.97 2.43 1.25
H 0.13 3.89 0.69
H -0.74 2.68 1.63
H 0.44 2.21 -1.15
H -1.27 2.53 -0.83
H 1.15 0.45 -2.26
H 1.70 -1.12 -1.67
H 2.65 0.09 0.22
H 3.21 0.77 -1.14
H -2.19 -1.52 -0.19
H -2.32 -3.67 1.10
H -0.58 -3.60 1.35
H -1.23 -3.80 -0.30
H -1.24 0.44 0.65

Changing bonds at start, saddle and product (Å; atoms numbered as listed): S10-H24 1.34, 1.65, 1.99; N3-H24 2.44, 1.25, 1.07